Loss of carbon dioxide, calculated barrier and reaction energy (gas phase, no zero-point energy; products apart; closed-shell steps only)

barrier, reaction energy in kJ/mol
O=C1ON=C2CC2S1 | N#CCC=S.O=C=O | 62 ± 2 | -313 ± 2
C=NCCOC=O | C=NCC.O=C=O | 353 ± 2 | -82 ± 2
C=C=C(C)C(=O)O | CC#CC.O=C=O | 175 ± 1 | -27 ± 1
C=C=C(C)C(=O)O | C=C=CC.O=C=O | 284 ± 1 | -10 ± 1
CC(CCCl)OC(=O)OC=O | CC(CCCl)OC=O.O=C=O | 280 ± 3 | -58 ± 3